Ring opening: 15 computed examples (gas phase, no zero-point energy; machine-learned potential)

barrier in kcal/mol
CC1=C(S)C(=C=S)ON1 | CC(=N)C(=[SH+])C([O-])=C=S | 18.3 ± 2.1
C=CC1CN=C=C1C | C=C/C=C(/C)[C]N=C | 25.1 ± 2.1
C[C@H](F)[C@@]1(C)C=CC1 | C=C/C=C(/C)C(C)F | 39.0 ± 0.6
CC12NNC(Cl)=C1CC2=C=O | Cc1[nH][nH+]c(Cl)c1CC#C[O-] | 16.5 ± 0.8
CC/C=C(/C)[BH2-]N1SN=C2C1=[NH+]N2Cl | CC/C=C(/C)[BH2-]N1[S+]=N/C(=N\Cl)C1=N | 10.8 ± 1.0
FC1=C(Cl)OC1 | C=C(F)C(=O)Cl | 26.1 ± 0.5
CC(O)C1=CNO1 | CC(O)C(=O)C=N | 18.2 ± 0.5
O=C(F)C1(Cl)CNC1 | C=[NH+]C/C(Cl)=C(/[O-])F | 42.7 ± 0.6
S=C1N[C@H]2N[C@]1(Cl)[SiH2]2 | [SiH2-]C1(Cl)[NH+]=CNC1=S | 30.8 ± 0.6
C[C@H]1C2=C([C@@H]1C)N(N)SS2 | C/C=C1\SSN(N)\C1=C/C | 34.0 ± 0.7
CC[C@]1(F)C=C2C=C(C)[C@@H]1C2 | CC/C(F)=C\C1=CC(C)=CC1 | 24.4 ± 0.9
CCC1=C(Cl)CN1C | C=C(Cl)/C(CC)=N/C | 30.8 ± 0.6
NC1=CCN[C]1 | C=CC(N)=C=N | 33.5 ± 0.5
CC1=CC2(CO2)N1 | CC(=N)/C=C1\CO1 | 25.5 ± 0.5
C[C@H]1C2=C([C@@H]1C)N(N)SS2 | C[C@H]1C(=S=S)/C(=N\N)[C@@H]1C | 17.7 ± 0.7